Calculated relative energies of isomers, kcal/mol (gas phase, no zero-point energy; best shapes found; ±0.5 kcal/mol)

CC(S)C(=O)CCl < CC(O)(C=S)CCl < O[C@@]1(CCl)C[C@H]1S
0.0, 8.8, 19.3